Calculated relative energies of isomers, kcal/mol (electronic energies, gas phase; best shapes found; ±0.7 kcal/mol)

isomer,energy
CN(C)/C=C1/ON=C(Br)C1=O,0.0
C/N=C/c1onc(Br)c1OC,5.8
CN(C)/C=C1\O\C1=C(/Br)N=O,72.0

isomer,energy
NCOC(=O)OCC(N)=O,0.0
NCOC(=O)NC(=O)CO,6.5
N=C(O)COC(=O)OCN,16.6
NCOC(=O)O/C=C(\N)O,27.2